Isomers, calculated energies in kcal/mol (gas phase, no zero-point energy; best shapes found; machine-learned potential, ±0.8 kcal/mol)

isomer,energy
CC1=C(F)C(C(C)C)NCC1,0.0
C=NC(C(F)=C(C)C)C(C)C,17.1
CC1=C(F)C(C(C)C)[NH2+][CH-]C1,62.1